Isomers, calculated energies in kcal/mol (electronic energies, gas phase; best shapes found; from a machine-learned potential)

CN[C@@H]1S[C@@H]1C  0
CN/C=C(\C)S  2 ± 1
CNCC(C)=S  3 ± 1
C=C(S)CNC  6 ± 1
C=[NH+]CC(C)[S-]  46 ± 2

CCNSC1=C(O)C(F)PO1  0
CCNSC(=O)/C(O)=C(/F)P  7 ± 1
CCNSC(=O)[C@@]1(O)P[C@@H]1F  10 ± 1
CCNS/C(O)=C(\O)C(F)=P  21 ± 1

CSC(=O)/C(C)=C\N[SiH3]  0
CS/C(O[SiH3])=C(\C)C=N  15 ± 1
CSC(C)(C=N)C(=O)[SiH3]  35 ± 1
CSC1([SiH3])ONC=C1C  70 ± 1

COC(CF)CC(C)=O  0
C=C(C)OC(CF)OC  16 ± 1
C=C(C)OC(F)COC  16 ± 1